Reactions found by calculation (gas phase, electronic energies; relative to separate molecules; products apart, ions in contact; closed-shell steps only; machine-learned potential)

reactant: C#[C:2][CH2:1]/C(C)=C(/N)[O-]
product: C#[C-:2].CC(C(N)=O)=[CH2:1]
bonds: broken C1–C2
barrier: 128 ± 2 kJ/mol
reaction energy: +82 ± 2 kJ/mol

reactant: N/C([O-])=C(/CC#[CH:2])[CH3:1]
product: NC(=O)C(C[C-]=[CH2:2])=[CH2:1]
bonds: broken C1–H3; formed C2–H3
barrier: 138 ± 2 kJ/mol
reaction energy: +4 ± 2 kJ/mol

reactant: C#CC/C(C)=C(\[O-:1])[NH2:2]
product: C#CC/C(C)=C(\[OH:1])[NH-:2]
bonds: broken N2–H3; formed O1–H3
barrier: 149 ± 2 kJ/mol
reaction energy: +57 ± 2 kJ/mol

reactant: C#CC/[C:1](C)=C(\[O-])[NH2:2]
product: C#CC[CH:1](C)C([O-])=[NH:2]
bonds: broken N2–H3; formed C1–H3
barrier: 177 ± 2 kJ/mol
reaction energy: -58 ± 2 kJ/mol


reactant: C1SC[N:1]2C1[S:2]2.CC=[C:3]=[C:4](C)O
product: C/C=[C:3]1/[S:2][C@@H]2CSC[N:1]2[C@@:4]1(C)O
bonds: broken N1–S2; formed N1–C4, S2–C3
barrier: 153 ± 9 kJ/mol
reaction energy: -252 ± 4 kJ/mol


reactant: OC[C:1](C1=CC1)([OH:2])[Br:3]
product: OC[C:1](C1=CC1)=[O:2].[BrH:3]
bonds: broken C1–Br3, O2–H4; formed Br3–H4
barrier: 102 ± 2 kJ/mol
reaction energy: +45 ± 2 kJ/mol

reactant: OC[C:1](C1=[CH:4][CH2:5]1)([OH:2])[Br:3]
product: OC[C:1](C(=[CH2:4])[CH2:5][Br:3])=[O:2]
bonds: broken C1–Br3, O2–H6, C4–C5; formed Br3–C5, C4–H6
barrier: 207 ± 2 kJ/mol
reaction energy: -172 ± 2 kJ/mol

reactant: O[C:3](Br)(C1=[CH:4]C1)[CH2:2][OH:1]
product: O[C:3](Br)=C1C[CH2:4]1.[O:1]=[CH2:2]
bonds: broken O1–H5, C2–C3; formed C4–H5
barrier: 207 ± 2 kJ/mol
reaction energy: +47 ± 2 kJ/mol

reactant: OC(Br)(C[OH:1])[C:2]1=[CH:3]C1
product: OC1(Br)C[O:1][C:2]12C[CH2:3]2
bonds: broken O1–H4; formed O1–C2, C3–H4
barrier: 291 ± 2 kJ/mol
reaction energy: -45 ± 2 kJ/mol

reactant: O[CH2:1][C:2](Br)(C1=CC1)[OH:3]
product: O/[CH:1]=[C:2](/Br)C1=CC1.[OH2:3]
bonds: broken C1–H4, C2–O3; formed O3–H4
barrier: 339 ± 2 kJ/mol
reaction energy: +55 ± 2 kJ/mol


reactant: OC[CH2:2]C=[N+]=[N:1][Al-]([Cl])([Cl])[Cl]
product: OC/[CH:2]=C/N=[NH+:1]/[Al-]([Cl])([Cl])[Cl]
bonds: broken C2–H3; formed N1–H3
barrier: 212 ± 3 kJ/mol
reaction energy: -3 ± 3 kJ/mol

reactant: [Cl][Al-]([Cl])([Cl])[N:1]=[N+]=CCC[OH:2]
product: [Cl][Al-]([Cl])([Cl])[NH+:1]1N=CCC[O:2]1
bonds: broken O2–H3; formed N1–O2, N1–H3
barrier: 222 ± 3 kJ/mol
reaction energy: +47 ± 3 kJ/mol

reactant: [Cl][Al-]([Cl])([Cl])[N]=[N+:2]=[CH:1]CC[OH:3]
product: [Cl][Al-]([Cl])([Cl])/[N]=[N+:2]1/[CH2:1]CC[O:3]1
bonds: broken O3–H4; formed C1–H4, N2–O3
barrier: 294 ± 3 kJ/mol
reaction energy: +81 ± 3 kJ/mol

reactant: [Cl][Al-]([Cl])([Cl])[N]=[N+]=C[CH2:1][CH2:2][OH:3]
product: [Cl][Al-]([Cl])([Cl])[N]=[N+]=C[CH:1]=[CH2:2].[OH2:3]
bonds: broken C1–H4, C2–O3; formed O3–H4
barrier: 300 ± 3 kJ/mol
reaction energy: +55 ± 3 kJ/mol


reactant: C[NH:1][N:2](C1=CC1)[Br:3]
product: C/[N:1]=[N:2]/C1=CC1.[BrH:3]
bonds: broken N1–H4, N2–Br3; formed Br3–H4
barrier: 46 ± 3 kJ/mol
reaction energy: -3 ± 2 kJ/mol

reactant: C1=C([N:2](N[CH3:1])[Br:3])C1
product: C1=C([N-:2][NH+]=[CH2:1])C1.[BrH:3]
bonds: broken C1–H4, N2–Br3; formed Br3–H4
barrier: 74 ± 2 kJ/mol
reaction energy: +34 ± 2 kJ/mol

reactant: C[NH:1]N(Br)C1=[CH:2]C1
product: C/[N:1]=[N+](\Br)[C-]1C[CH2:2]1
bonds: broken N1–H3; formed C2–H3
barrier: 194 ± 2 kJ/mol
reaction energy: -17 ± 2 kJ/mol


reactant: CCO/[CH:1]=[N:2]/C.OCC(=[CH2:3])[NH2:4]
product: CCO[CH:1]([NH:2]C)[CH2:3]C(CO)=[NH:4]
bonds: broken N4–H5; formed C1–C3, N2–H5
barrier: 132 ± 3 kJ/mol
reaction energy: -54 ± 3 kJ/mol

reactant: C/N=C/[O:2][CH2:1]C.C=C(N)[CH2:3][OH:4]
product: C/N=C/[OH:2].C=C(N)[CH:3]=[O:4].C[CH3:1]
bonds: broken C1–O2, C3–H5, O4–H6; formed C1–H5, O2–H6
barrier: 317 ± 3 kJ/mol
reaction energy: -4 ± 3 kJ/mol


reactant: COC#C[CH:1]([OH:2])[Cl:3]
product: COC#C[CH:1]=[O:2].[ClH:3]
bonds: broken C1–Cl3, O2–H4; formed Cl3–H4
barrier: 113 ± 2 kJ/mol
reaction energy: +28 ± 2 kJ/mol

reactant: CO[C:1]#C[CH:2](O)[Cl:3]
product: CO[C:1](=C=[CH:2]O)[Cl:3]
bonds: broken C2–Cl3; formed C1–Cl3
barrier: 128 ± 2 kJ/mol
reaction energy: -41 ± 2 kJ/mol

reactant: COC#[C:1][CH:2](O)[Cl:3]
product: CO[C]/[C:1](=[CH:2]\O)[Cl:3]
bonds: broken C2–Cl3; formed C1–Cl3
barrier: 156 ± 2 kJ/mol
reaction energy: +50 ± 2 kJ/mol

reactant: CO[C:1]#C[CH:2](Cl)[OH:3]
product: CO[C:1](=C=[CH:2]Cl)[OH:3]
bonds: broken C2–O3; formed C1–O3
barrier: 250 ± 2 kJ/mol
reaction energy: -54 ± 2 kJ/mol

reactant: COC#[C:1][CH:2](Cl)[OH:3]
product: COC#[CH:1].Cl[CH:2]=[O:3]
bonds: broken C1–C2, O3–H4; formed C1–H4
barrier: 287 ± 2 kJ/mol
reaction energy: +42 ± 2 kJ/mol


reactant: BC=[C:1]=CC=[CH2:2].CP(C)N[CH3:3]
product: B/C=[CH:1]/C=C\[CH2:2][CH2:3]NP(C)C
bonds: broken C3–H4; formed C1–H4, C2–C3
barrier: 152 ± 9 kJ/mol
reaction energy: -151 ± 3 kJ/mol

reactant: BC=[C:1]=CC=[CH2:2].CNP(C)[CH3:3]
product: B/C=[C:1](\C=C/[CH3:2])[CH2:3]P(C)NC
bonds: broken C3–H4; formed C1–C3, C2–H4
barrier: 231 ± 3 kJ/mol
reaction energy: -134 ± 3 kJ/mol

reactant: BC=C=C[CH:1]=[CH2:2].CP(C)[NH:3]C
product: BC=C=C[CH2:1][CH2:2][N:3](C)P(C)C
bonds: broken N3–H4; formed C1–H4, C2–N3
barrier: 345 ± 3 kJ/mol
reaction energy: -63 ± 3 kJ/mol


reactant: CN1C[CH2:1][C:2](F)([F:3])S1
product: CN1C[CH:1]=[C:2](F)S1.[FH:3]
bonds: broken C1–H4, C2–F3; formed F3–H4
barrier: 256 ± 2 kJ/mol
reaction energy: +108 ± 2 kJ/mol

reactant: FC1(F)CC[N:2]([CH3:1])[S:3]1
product: FC(F)(CC[N:2]=[CH2:1])[SH:3]
bonds: broken C1–H4, N2–S3; formed S3–H4
barrier: 271 ± 9 kJ/mol
reaction energy: +11 ± 2 kJ/mol

reactant: C[N:1]1SC(F)(F)[CH2:3][CH2:2]1
product: C[NH:1]SC(F)(F)[CH:3]=[CH2:2]
bonds: broken N1–C2, C3–H4; formed N1–H4
barrier: 285 ± 2 kJ/mol
reaction energy: +54 ± 2 kJ/mol


reactant: CNN(C)C(N=C=[NH:2])=[S:1]
product: CNN(C)/C(=N/C#[N:2])[SH:1]
bonds: broken N2–H3; formed S1–H3
barrier: 93 ± 3 kJ/mol
reaction energy: +3 ± 3 kJ/mol

reactant: C[N:3](C(N=C=N)=[S:4])[NH:2][CH3:1]
product: C/[N:3]=C(\N=C=N)[SH:4].[CH2:1]=[NH:2]
bonds: broken C1–H5, N2–N3; formed S4–H5
barrier: 203 ± 3 kJ/mol
reaction energy: +52 ± 3 kJ/mol

reactant: CNN(C(=S)N=[C:2]=N)[CH3:1]
product: CN[N+](/C([S-])=N\[CH:2]=N)=[CH2:1]
bonds: broken C1–H3; formed C2–H3
barrier: 219 ± 3 kJ/mol
reaction energy: +125 ± 3 kJ/mol

reactant: C[N:3](C(N=C=N)=[S:4])[NH:2][CH3:1]
product: C/[N:3]=C(/N=C=N)[SH:4].[CH2:1]=[NH:2]
bonds: broken C1–H5, N2–N3; formed S4–H5
barrier: 226 ± 3 kJ/mol
reaction energy: +49 ± 3 kJ/mol

reactant: CN(C(=S)N=C=[NH:2])[NH:1]C
product: CN(C(=S)N=C=[NH2+:2])[N-:1]C
bonds: broken N1–H3; formed N2–H3
barrier: 281 ± 9 kJ/mol
reaction energy: +263 ± 9 kJ/mol


reactant: C=NC[C:1]#CN.NC(C1CC1)[NH2:2]
product: C=NC[C@@H:1]([C]N)[NH:2][C@H](N)C1CC1
bonds: broken N2–H3; formed C1–N2, C1–H3
barrier: 237 ± 4 kJ/mol
reaction energy: -21 ± 4 kJ/mol


reactant: CC[CH:1]1N=C(N)[S:2][CH2:3][NH:4]1
product: CC/[CH:1]=N/C(N)=[S:2].[CH2:3]=[NH:4]
bonds: broken C1–N4, S2–C3
barrier: 134 ± 3 kJ/mol
reaction energy: +121 ± 3 kJ/mol

reactant: CC[CH:1]1N=C(N)[S:2][CH2:3][NH:4]1
product: CC/[CH:1]=N\C(N)=[S:2].[CH2:3]=[NH:4]
bonds: broken C1–N4, S2–C3
barrier: 154 ± 3 kJ/mol
reaction energy: +129 ± 3 kJ/mol

reactant: CCC1NCSC([NH2:2])=[N:1]1
product: CCC1NCSC(=[NH:2])[NH:1]1
bonds: broken N2–H3; formed N1–H3
barrier: 191 ± 3 kJ/mol
reaction energy: +14 ± 3 kJ/mol

reactant: CCC1[N:1]=C(N)[S:2][CH2:3][NH:4]1
product: CCC([NH:1]C(N)=[S:2])[N:4]=[CH2:3]
bonds: broken S2–C3, N4–H5; formed N1–H5
barrier: 201 ± 3 kJ/mol
reaction energy: +21 ± 3 kJ/mol